Calculated reaction energies (electronic energies, gas phase; reactants and products apart; closed-shell steps only; ±3 kJ/mol)

CCC[N:1]([CH3:2])[CH:3](C)C(C)=[O:4] → C/C(=[CH:3]\C)[OH:4].CCC[N:1]=[CH2:2] (fragmentation): broken N1-C3, C2-H5; formed O4-H5; ΔE = 100 kJ/mol

CC[CH2:1][N:2](C)[CH:3](C)C(C)=[O:4] → C/C(=[CH:3]/C)[OH:4].CC/[CH:1]=[N:2]/C (fragmentation): broken C1-H5, N2-C3; formed O4-H5; ΔE = 82 kJ/mol

CCC[N:1]([CH3:2])[CH:3](C)C(C)=[O:4] → C/C(=[CH:3]/C)[OH:4].CCC[N:1]=[CH2:2] (fragmentation): broken N1-C3, C2-H5; formed O4-H5; ΔE = 96 kJ/mol

CCCN(C)[CH:1]([CH3:2])[C:3](C)=O → CCCN(C)[CH:1]=[CH2:2].C[CH:3]=O (loss of acetaldehyde): broken C1-C3, C2-H4; formed C3-H4; ΔE = 100 kJ/mol

CC/C(=C/[CH3:1])[CH2:2][N:3](C)N → CCC(C=[CH2:1])=[CH2:2].C[NH:3]N (fragmentation): broken C1-H4, C2-N3; formed N3-H4; ΔE = 77 kJ/mol

C/C=[C:1](/CC)[CH2:2][N:3](C)[NH2:4] → C/C=[C:1](/CC)[NH2:4].C[N:3]=[CH2:2] (fragmentation): broken C1-C2, N3-N4; formed C1-N4; ΔE = -21 kJ/mol

C=[C:1]=C([SiH3])[N:2](C(C)(C)S)[OH:3] → C=[C:1](/C([SiH3])=[N:2]/C(C)(C)S)[OH:3] ([1,3] shift of a group): broken N2-O3; formed C1-O3; ΔE = -225 kJ/mol

C1OC[PH:3]O1.CNC(N)[CH:2]=[CH2:1] → CN[C@H](N)[C@H:2]([CH3:1])[P:3]1COCO1 (addition): broken P3-H4; formed C1-H4, C2-P3; ΔE = -128 kJ/mol

C1PO[CH2:3][O:4]1.CNC(N)[CH:2]=[CH2:1] → CN[C@H](N)[C@H:2]1[CH2:1][CH2:3]OPC[O:4]1 (two become one): broken C3-O4; formed C1-C3, C2-O4; ΔE = -100 kJ/mol

C1O[CH2:2][PH:3]O1.C=CC(NC)[NH2:1] → C=CC(NC)[NH:1][PH:3]OCO[CH3:2] (two become one): broken N1-H4, C2-P3; formed N1-P3, H4-C2; ΔE = -67 kJ/mol

C1O[CH2:3][PH:4]O1.CNC(N)[CH:2]=[CH2:1] → CN[C@H](N)[C@@H:2]1[CH2:1][PH:4]OCO[CH2:3]1 (two become one): broken C3-P4; formed C1-P4, C2-C3; ΔE = -117 kJ/mol

C1O[CH2:2][PH:3]O1.C=C[CH:1](N)NC → C=C[C:1](N)(NC)[PH:3]OCO[CH3:2] (two become one): broken C1-H4, C2-P3; formed C1-P3, H4-C2; ΔE = -25 kJ/mol

C[NH:1][C:2](C)(CBr)[F:3] → C/[N:1]=[C:2](\C)CBr.[FH:3] (loss of hydrogen fluoride): broken N1-H4, C2-F3; formed F3-H4; ΔE = 61 kJ/mol

CN[C:1](C)([F:2])[CH2:3]Br → CN/[C:1](C)=[CH:3]\Br.[FH:2] (loss of hydrogen fluoride): broken C1-F2, C3-H4; formed F2-H4; ΔE = 71 kJ/mol

CN[C:1](CBr)([CH3:2])[F:3] → CN[C:1](CBr)=[CH2:2].[FH:3] (loss of hydrogen fluoride): broken C1-F3, C2-H4; formed F3-H4; ΔE = 67 kJ/mol

C[NH:1][C:2](C)(CBr)[F:3] → C/[N:1]=[C:2](/C)CBr.[FH:3] (loss of hydrogen fluoride): broken N1-H4, C2-F3; formed F3-H4; ΔE = 66 kJ/mol

C[NH:1][C:2](F)(CBr)[CH3:3] → C[NH2:1].F[C:2](CBr)=[CH2:3] (loss of methylamine): broken N1-C2, C3-H4; formed N1-H4; ΔE = 125 kJ/mol

C[C:3](CBr)([NH:2][CH3:1])[F:4] → C[C:3](CBr)=[NH:2].[CH3:1][F:4] (loss of fluoromethane): broken C1-N2, C3-F4; formed C1-F4; ΔE = 92 kJ/mol

C[N+]([CH2-:2])=[O:3].O=C=Cc1ccn[cH:1]c1 → CN([CH2:2][c:1]1cc(C=C=O)ccn1)[OH:3] (addition): broken C1-H4; formed C1-C2, H4-O3; ΔE = -107 kJ/mol

CN1NC[NH:1][CH2:2][O:3]N1C → CN(NC[N:1]=[CH2:2])N(C)[OH:3] (rearrangement): broken N1-H4, C2-O3; formed O3-H4; ΔE = 46 kJ/mol

CN1OC[NH:3][CH2:2][NH:1]N1C → CN(OC[NH2:3])N(C)[N:1]=[CH2:2] (rearrangement): broken N1-H4, C2-N3; formed N3-H4; ΔE = 9 kJ/mol

ClCO[CH:4]=[CH2:3].O=C(F)/[CH:2]=N/[CH3:1] → O=C(F)[CH:2](N=[CH2:1])[CH2:3][CH2:4]OCCl (addition): broken C1-H5; formed C2-C3, H5-C4; ΔE = -104 kJ/mol

C/N=C/[C:1](=O)[F:2].ClCO[CH:4]=[CH2:3] → C/N=C/[C:1](=O)[CH:4](OCCl)[CH2:3][F:2] (two become one): broken C1-F2; formed C1-C4, F2-C3; ΔE = -48 kJ/mol

C/N=[CH:1]/C(F)=[O:2].ClCO[CH:4]=[CH2:3] → CN=[C:1]=C(F)[O:2][CH2:3][CH2:4]OCCl (addition): broken C1-H5; formed O2-C3, H5-C4; ΔE = 116 kJ/mol